Loss of hydrogen, calculated reaction energy and barrier (gas phase, no zero-point energy; products apart; closed-shell steps only)

(reaction energy, barrier; kcal/mol)
- C=CCBN → C=CCB=N.[H][H]: 38.5 ± 0.3, 78.5 ± 0.4
- CN(C)BCC(F)F → CN1CB1CC(F)F.[H][H]: 52.5 ± 0.6, 70.3 ± 0.6
- C=CBC[SiH3] → C=CBC=[SiH2].[H][H]: 47.5 ± 0.3, 75.6 ± 0.4
- C=CCCBCl → C=C1CCB1Cl.[H][H]: 31.5 ± 0.4, 51.6 ± 0.4
- CB[SiH3] → B1C[SiH2]1.[H][H]: 50.9 ± 0.2, 67.4 ± 0.2
- COCBCF → FCB1COC1.[H][H]: 33.4 ± 0.4, 47.3 ± 0.4
- OBCCO → OB1CCO1.[H][H]: -1.0 ± 0.4, 47.3 ± 0.3
- CBB(O)O → CB1OB1O.[H][H]: 13.7 ± 0.3, 50.0 ± 0.4
- CCC/C(S)=C(/C)P → C=C(P)C(=S)CCC.[H][H]: 33.4 ± 0.6, 57.2 ± 0.6
- CBO → CB=O.[H][H]: 12.2 ± 0.2, 58.6 ± 0.2